Computed reactions and their energies (gas phase, no zero-point energy; ±0.7 kcal/mol)

reactant: CO[C]C1=C(C)C1C#CF
product: COC1=C(C)C/1=C/C#CF
reaction energy: -41.4 kcal/mol

reactant: CO[C]C1=C(C)C1C#CF
product: CO[C]C1=C(C#CF)C1C
reaction energy: +0.3 kcal/mol